Lowest calculated barriers found (gas phase, electronic energies; products apart; closed-shell steps only; from a machine-learned potential)

**O=C(O)c1ccccn1**

| product | barrier (kcal/mol) | reaction energy (kcal/mol) |
|---|---|---|
| O=C=O.c1ccncc1 | 79.8 ± 0.7 | -1.0 ± 0.6 |
| Oc1ccccn1.[C-]#[O+] | 94.5 ± 0.7 | +16.5 ± 0.6 |

**O=Cc1ncccc1S**

| product | barrier (kcal/mol) | reaction energy (kcal/mol) |
|---|---|---|
| O/C=C1/N=CC=CC1=S | 9.0 ± 0.6 | +8.4 ± 0.6 |
| O=CC1=NCC=CC1=S | 104.2 ± 2.1 | +30.6 ± 0.6 |

**O=C(O)Cc1cccnc1C(F)F**

| product | barrier (kcal/mol) | reaction energy (kcal/mol) |
|---|---|---|
| C=C1C=CC=NC1C(F)F.O=C=O | 61.9 ± 0.9 | +23.5 ± 0.9 |
| C=C1CC=CN=C1C(F)F.O=C=O | 66.2 ± 0.9 | +26.4 ± 0.9 |
| F.O=C(O)/C=c1/cccn/c1=C\F | 72.8 ± 0.9 | +43.9 ± 0.9 |
| Cc1cccnc1C(F)F.O=C=O | 75.7 ± 0.9 | -6.6 ± 0.9 |
| OC(O)=Cc1cccnc1C(F)F | 79.4 ± 0.9 | +21.2 ± 0.9 |
| O.O=C=Cc1cccnc1C(F)F | 81.0 ± 0.9 | +34.4 ± 0.9 |
| [O-]/C(O)=C\C1C=CC=[N+]=C1C(F)F | 83.3 ± 2.2 | +77.2 ± 2.4 |
| O=C(O)/C=C1\C=CC=NC1C(F)F | 92.1 ± 0.9 | +26.8 ± 0.9 |
| O=C1C[C@@H]2C=CC=N[C@@]2(C(F)F)O1 | 93.7 ± 0.9 | +33.5 ± 0.9 |

**NC(=O)c1cccnc1Cl**

| product | barrier (kcal/mol) | reaction energy (kcal/mol) |
|---|---|---|
| N=C(O)c1cccnc1Cl | 44.8 ± 0.7 | +12.1 ± 0.7 |
| Clc1ccccn1.N=C=O | 79.7 ± 0.7 | +15.3 ± 0.7 |
| O=C1N[C@@]12C=CC=N[C@H]2Cl | 95.1 ± 2.1 | +65.9 ± 0.7 |